Retro-[2+2] cycloaddition: 12 computed examples (electronic energies, gas phase; products apart; closed-shell steps only; machine-learned potential)

(barrier, reaction energy; kcal/mol)
C=CN1CC(C)O1 → C=CN=C.CC=O: 25.3 ± 2.1, -28.1 ± 0.5
N#CC1NC(=O)O1 → N#CC=N.O=C=O: 36.7 ± 0.6, -15.6 ± 0.5
C=C(C)C1NCO1 → C=C(C)C=N.C=O: 37.0 ± 0.5, -0.6 ± 0.5
C1CN2OCC2N1 → C1=NCCN1.C=O: 37.4 ± 2.1, -29.5 ± 0.5
N#CC1NC(=O)O1 → N#CC=O.N=C=O: 38.8 ± 0.5, 7.3 ± 0.5
O=C1NOC1CS → N=C=O.O=CCS: 40.3 ± 2.1, -41.6 ± 0.5
CCC1(NC)N=CN1C → C#N.CC/C(=N\C)NC: 50.8 ± 2.1, -7.2 ± 0.7
C=C(O)CC1(O)CCO1 → C=C(O)CC(=C)O.C=O: 53.6 ± 0.4, 20.1 ± 0.4
CN=C=C1CC12CCO2 → C=C1CC1=C=NC.C=O: 60.4 ± 2.1, 17.7 ± 0.6
C[C@H]1OC[C@]1(C)/C(Cl)=C/N → C=C(C)/C(Cl)=C/N.CC=O: 62.7 ± 0.7, 1.6 ± 0.7
C=C1SC(=S)C1C → C=C=CC.S=C=S: 62.7 ± 0.5, 16.5 ± 0.5
N[C@H](O)[C@]1(Br)CC[C@@H]1CF → C=C(Br)C(N)O.C=CCF: 67.1 ± 2.2, 27.3 ± 0.7